Isomers, calculated energies in kcal/mol (gas phase, no zero-point energy; best shapes found; from a machine-learned potential)

isomer,energy
C[C@@H]1O[C@@]12BO[C@H](Br)O2,0.0
CC(O)c1[bH-][o+]c(Br)o1,8.8 ± 0.6
C[C@@H]1O[C@@]12[BH2-][O+]=C(Br)O2,21.2 ± 0.6
CC1[O+]=C1[BH2-]OC(=O)Br,24.6 ± 0.6

---

isomer,energy
C/[N+](=C/OC(F)(F)F)[B-](F)(F)F,0.0
C=[N+](COC(F)(F)F)[B-](F)(F)F,0.6 ± 0.8
FCN(COC(F)(F)F)B(F)F,14.2 ± 0.8

---

isomer,energy
CCC(CC)OC=O,0.0
CC[C@@H](O)[C@H](C)C=O,12.2 ± 0.3
CCC(O)/C(C)=C\O,16.8 ± 0.3

---

isomer,energy
OCC(O)SCl,0.0
OSCC(O)Cl,2.0 ± 0.4
OCC(Cl)SO,4.7 ± 0.4